Calculated reactions (gas phase, electronic energies; relative to separate molecules; closed-shell steps only; ±0.6 kcal/mol)

# C[C@@H]1CON(O)[C@@]1(C)N

| product | barrier (kcal/mol) |
|---|---|
| C[C@H](CO)[C@](C)(N)N=O | 38.0 |
| C[C@@H]1CON(N)[C@]1(C)O | 74.4 |
| C=C1C(C)CON1O.N | 76.1 |
| C=C(C)C(C)(N)N(O)O | 91.5 |

# C#CCCC(C#N)CC

| product | barrier (kcal/mol) |
|---|---|
| C#CCCC=C=N.C=C | 73.9 |
| C#CCCC(=C=N)CC | 94.0 |
| C#CCC/C=C/C.C#N | 95.1 |

# C=C/C=C(\O)C(C)(C)C(O)[SiH3]

| product | barrier (kcal/mol) |
|---|---|
| C/C=C\C(=O)C(C)(C)C(O)[SiH3] | 26.9 |

# Br.CO[N+](=O)[O-]

| product | barrier (kcal/mol) |
|---|---|
| CO.O=[N+]([O-])Br | 23.8 |
| CO[N+]([O-])(O)Br | 30.4 |
| CON(O)OBr | 31.4 |